Hydrogen shift, calculated (electronic energies, gas phase; closed-shell steps only)

(barrier, reaction energy; eV)
- C=C1N[C@H](OC)[C@@H](N)P1 → C=C1[NH2+][C@H](OC)[C@@H](N)[P-]1: 2.50 ± 0.03, +1.57 ± 0.03
- NCCC1=CNN=CC1 → NCCC1=C[NH2+][N-]C=C1: 1.97 ± 0.03, +1.32 ± 0.03
- C=C/C(Cc1cccs1)=N/[OH2+] → C=C/C(Cc1ccc[sH+]1)=N/O: 0.27 ± 0.03, +0.15 ± 0.03
- ONC1=C(Cl)OCC1 → ONC1C[CH-][O+]=C1Cl: 3.09 ± 0.02, +1.99 ± 0.09
- Nc1ccc(C/C=N\[OH2+])cc1 → N=C1C=CC(C/C=N\[OH2+])=CC1: 3.68 ± 0.03, +1.52 ± 0.03
- COC1=CNNCN1 → COC1=C[NH2+]NC[N-]1: 2.02 ± 0.02, +1.58 ± 0.02